Isomers, calculated energies in kJ/mol (gas phase, electronic energies; best shapes found; from a machine-learned potential, ±2 kJ/mol)

NB/C(O)=C1/NOCP1 < NBC1([C]O)NOCP1 < OC12[NH2+][BH-]1C21NOCP1
0, 197, 242

N=C[SiH2]C(=O)C=C=S < N=C[SiH]1OC1=C=CS < N=C[SiH2]C(=O)C#CS < N/C=[SiH]/C(=O)C#CS
0, 60, 77, 135